Computed activation energies (gas phase, electronic energies; relative to separate molecules; machine-learned potential)

reaction, barrier (kJ/mol)
CNCC(C)=N.SC1=CCC=N1 >> CNC[C@](C)(N)[C@@]1(S)C=CC=N1  63 ± 4
CNCC(C)=N.SC1=CCC=N1 >> CNCC(=N)CC1(S)CCC=N1  212 ± 9
CNCC(C)=N.SC1=CCC=N1 >> C=C(CNC)NC1CCN=C1S  225 ± 9
CC(=[OH+])/C(C)=N\O >> CC#N.CC#[O+].O  98 ± 2
CC(=[OH+])/C(C)=N\O >> CC(=O)/C(C)=[NH+]\O  220 ± 2
CC(=[OH+])/C(C)=N\O >> C=C(NO)C(C)=[OH+]  270 ± 2
CC(=[OH+])/C(C)=N\O >> C/C([OH2+])=C1/CN1O  371 ± 2